Easiest reactions found, calculated (electronic energies, gas phase; reactants and products apart; closed-shell steps only; machine-learned potential)

**CCN(C)C(C)(CC)CC**
- C=C.CCC(C)(CC)NC: barrier 64.7 ± 0.7 kcal/mol   reaction energy +17.6 ± 0.7 kcal/mol  (loss of ethylene)
- C/C=C(\C)CC.CCNC: barrier 72.6 ± 0.7 kcal/mol   reaction energy +13.7 ± 0.7 kcal/mol
- C/C=C(\C)N(C)CC.CC: barrier 96.4 ± 2.1 kcal/mol   reaction energy +14.4 ± 0.7 kcal/mol  (loss of ethane)


**CCCC1(C)CCCC1=N**
- CCCC(C)(C#N)CCC: barrier 97.0 ± 0.7 kcal/mol   reaction energy -1.2 ± 0.7 kcal/mol


**CCP(C)C#CBr**
- C=C.CP=C=CBr: barrier 47.8 ± 0.5 kcal/mol   reaction energy +24.1 ± 0.5 kcal/mol  (loss of ethylene)
- CCC(Br)=C=PC: barrier 70.7 ± 2.1 kcal/mol   reaction energy -6.7 ± 0.5 kcal/mol  ([1,3] shift of a group)
- C#CBr.C=PCC: barrier 93.0 ± 0.5 kcal/mol   reaction energy +37.6 ± 0.5 kcal/mol


**N=NCOC(N)=C=O**
- C=NNC(=O)C(N)=O: barrier 19.1 ± 0.6 kcal/mol   reaction energy -72.2 ± 0.6 kcal/mol  ([3,3] sigmatropic shift)
- NC1(C=O)NN=CO1: barrier 34.2 ± 0.7 kcal/mol   reaction energy -48.7 ± 0.6 kcal/mol
- N#N.[NH2+]=C=C([O-])CO: barrier 42.0 ± 0.6 kcal/mol   reaction energy -50.2 ± 0.6 kcal/mol  (loss of nitrogen)


**CCC(C(=S)Br)=C(C)C**
- CCC(=C=S)C(C)(C)Br: barrier 32.2 ± 0.6 kcal/mol   reaction energy +1.6 ± 0.6 kcal/mol  ([1,3] shift of a group)


**CCC1=C(Br)OO1.N/C=C(/O)F**
- CC[C@]1([C@@H](N)C(=O)F)OO[C@@H]1Br: barrier 19.4 ± 0.8 kcal/mol   reaction energy -54.5 ± 0.9 kcal/mol  (addition)


**C#C[C@]12C[C@H](CO1)C(C)=N2**
- C#CC1=NC(C)=CC1.C=O: barrier 32.3 ± 0.7 kcal/mol   reaction energy +15.9 ± 0.7 kcal/mol  (retro-[4+2] cycloaddition)
- C#C[C@]12C[C@H](CO1)C(=C)N2: barrier 72.2 ± 0.7 kcal/mol   reaction energy +2.2 ± 0.7 kcal/mol  ([1,3] hydrogen shift)
- C=C=C1CC(C=O)C(C)=N1: barrier 112.7 ± 0.7 kcal/mol   reaction energy -12.8 ± 0.7 kcal/mol


**B[C@H]1CNC[C@@H](Br)C1**
- [BH3-][C@H]1C=[NH+]C[C@@H](Br)C1: barrier 26.7 ± 0.6 kcal/mol   reaction energy +9.8 ± 0.6 kcal/mol  ([1,3] hydrogen shift)
- BrC1C[BH2-]C2C[NH+]2C1: barrier 45.2 ± 0.6 kcal/mol   reaction energy +24.9 ± 0.6 kcal/mol
- CC(Br)C[NH+]1[BH-]=CC1: barrier 76.2 ± 0.6 kcal/mol   reaction energy +11.7 ± 0.6 kcal/mol


**C=CSC(=S)SSC**
- C=CSC(=S)S.C=S: barrier 46.4 ± 0.6 kcal/mol   reaction energy +33.9 ± 0.6 kcal/mol
- CSSC(=S)CC=S: barrier 54.0 ± 0.6 kcal/mol   reaction energy +3.4 ± 0.6 kcal/mol  ([1,3] shift of a group)


**C/C(Cl)=C\CF.CSC1=CNC1**
- C=C(Cl)[C@H](CF)[C@H]1NC[C@@H]1SC: barrier 29.8 ± 0.8 kcal/mol   reaction energy -25.6 ± 0.8 kcal/mol  (addition)
- CS[C@]1([C@@H](CF)[C@H](C)Cl)C=NC1: barrier 30.1 ± 0.8 kcal/mol   reaction energy -29.5 ± 0.8 kcal/mol  (addition)


**CC(=O)/C(O)=C\C(C)C**
- CC(C)[C@H]1C(=O)[C@]1(C)O: barrier 45.1 ± 0.4 kcal/mol   reaction energy +28.3 ± 0.4 kcal/mol
- CC(=O)C(=O)CC(C)C: barrier 61.2 ± 0.4 kcal/mol   reaction energy -9.5 ± 0.4 kcal/mol  ([1,3] hydrogen shift)
- CC(=O)C1(O)CC1(C)C: barrier 65.8 ± 0.5 kcal/mol   reaction energy +6.2 ± 0.4 kcal/mol
- C=C(O)/C(O)=C\C(C)C: barrier 68.8 ± 0.4 kcal/mol   reaction energy +12.3 ± 0.4 kcal/mol  ([1,3] hydrogen shift)
- CC1=C(O)CC(C)CO1: barrier 78.0 ± 2.0 kcal/mol   reaction energy +0.7 ± 0.4 kcal/mol
- CC(=O)C#CC(C)C.O: barrier 81.3 ± 0.4 kcal/mol   reaction energy +26.7 ± 0.4 kcal/mol  (loss of water)
- C.CC(C)=CC(O)=C=O: barrier 91.7 ± 0.4 kcal/mol   reaction energy +33.8 ± 0.4 kcal/mol  (loss of methane)


**CN1ON=C1Cl**
- C/N=C(\Cl)N=O: barrier 23.8 ± 2.0 kcal/mol   reaction energy -26.8 ± 0.4 kcal/mol  (ring opening)